Substituent effects on [R]C=CC(=O)OC with acetic acid (addition), calculated (gas phase, no zero-point energy; relative to separate molecules; lowest routes found; from a machine-learned potential)

R = chloro: CC(=O)O.COC(=O)/C=C/Cl → COC(=O)C(CCl)OC(C)=O

barrier, reaction energy (kcal/mol)
- difluoromethyl  37.6 ± 0.9  -16.1 ± 0.9
- chloro  42.1 ± 0.8  -12.6 ± 0.8
- methyl  42.5 ± 0.5  -12.0 ± 0.4
- cyclobutyl  44.2 ± 0.6  -12.3 ± 0.6
- fluoro  46.5 ± 0.8  -11.3 ± 0.8